Calculated reactions, lowest barriers found (gas phase, electronic energies; products apart; closed-shell steps only)

# CC(O)C1=C(N)CC=CC1

| product | reaction energy (kJ/mol) | barrier (kJ/mol) |
|---|---|---|
| C/C=C1/CC=CCC1=N.O | 61 ± 3 | 176 ± 3 |
| C[C@H](O)[C@@H]1CC=CCC1=N | -11 ± 3 | 232 ± 3 |
| C[C@H](O)[C@]12C[C@H]1CCC2=N | 30 ± 3 | 365 ± 3 |

* * *

# C[C@]1(CO)C[C@@H]1[SiH3]

| product | reaction energy (kJ/mol) | barrier (kJ/mol) |
|---|---|---|
| CC(C=O)CC[SiH3] | -61 ± 2 | 302 ± 2 |
| C=C(C)C([SiH3])CO | -18 ± 2 | 342 ± 2 |

* * *

# C=C=C(C=C)CC=C

| product | reaction energy (kJ/mol) | barrier (kJ/mol) |
|---|---|---|
| C#C/C(=C\C)CC=C | -3 ± 1 | 206 ± 1 |
| C=C=C=CCCC=C | 44 ± 1 | 224 ± 1 |
| C=CC=C(C=C)C=C | -69 ± 1 | 261 ± 1 |

* * *

# NC1(C(=O)C2=C(Cl)C2)CN1

| product | reaction energy (kJ/mol) | barrier (kJ/mol) |
|---|---|---|
| C=[NH+]/C(N)=C(\[O-])C1=C(Cl)C1 | 18 ± 3 | 154 ± 9 |
| C=N/C(N)=C(\O)C1=C(Cl)C1 | -28 ± 3 | 226 ± 3 |
| N=C(CN)C(=O)C1=C(Cl)C1 | -54 ± 3 | 245 ± 3 |
| NC1(/C(O)=C2C=C/2Cl)CN1 | 74 ± 3 | 253 ± 3 |